Calculated relative energies of isomers, eV (gas phase, no zero-point energy; best shapes found; from a machine-learned potential)

isomer,energy
CCB1CO1,0.00
C=CBCO,1.22 ± 0.02
OCB1CC1,1.71 ± 0.02

---

isomer,energy
CC(=O)C(C#N)CC(=O)O,0.00
CC(=O)OC(=O)CCC#N,0.03 ± 0.03
C=C(O)OC(=O)CCC#N,0.85 ± 0.03
CC(=O)OC(=O)CC=C=N,1.21 ± 0.03
CC(=O)OC(=O)C1CC1=N,1.69 ± 0.03
CC1(O)N=C=CCC(=O)O1,2.07 ± 0.03

---

isomer,energy
C=NC(=C)C(Cl)CC,0.00
CCC(Cl)C1=NCC1,0.05 ± 0.02
CC/C(Cl)=C1/CCN1,0.21 ± 0.02

---

isomer,energy
C/N=C\C(=N)OC(C)=O,0.00
C=NC(OC=O)C(C)=N,0.16 ± 0.03
C=N[C@H]1O[C@H](C)OC1=N,0.20 ± 0.03
C[C@H]1OC2=NCN[C@@H]2O1,0.31 ± 0.03
C=NC1=C(N)OC(C)O1,0.51 ± 0.03
C=N[C@H](C#N)O[C@H](C)O,0.53 ± 0.03
C=COC(=N)C(O)N=C,0.93 ± 0.03
C=NCOC(C)OC#N,1.12 ± 0.03

---

isomer,energy
COC1=C(C)[C@H](C)[C@@H](C)C1,0.00
C=CC(C)/C(C)=C(\C)OC,0.95 ± 0.02
CO[C@]12C[C@H](C)[C@@]1(C)[C@H]2C,1.31 ± 0.02

---

isomer,energy
C=C1CC(=O)C(=C)/C1=C/C,0.00
C#C/C(=C\C)C(=C)C(C)=O,1.28 ± 0.02
C#CC1=C(C(C)=O)CC1C,1.42 ± 0.02
C=C=C(C)OC=C=C=CC,3.28 ± 0.02
C=C1C2=C=CO[C@]1(C)[C@@H]2C,3.78 ± 0.02

---

isomer,energy
CC(=O)CC(=O)OC(=O)COC(F)(F)F,0.00
O=CCCC(=O)OC(=O)COC(F)(F)F,0.17 ± 0.05
C=CCOC(=O)OC(=O)COC(F)(F)F,0.55 ± 0.05
O=C(/C=C/CO)OC(=O)COC(F)(F)F,0.66 ± 0.05
O=C(/C=C\CO)OC(=O)COC(F)(F)F,0.71 ± 0.05
O=C(COC(F)(F)F)OC(=O)CC1CO1,1.17 ± 0.05

---

isomer,energy
CC1=NSCC1(C)C,0.00
CC1=NS[C@H](C)[C@@H]1C,0.06 ± 0.09
CC1=NSCCC1C,0.18 ± 0.09
CC/C(C)=C(/C)N=S,1.51 ± 0.09

---

isomer,energy
C=C=CN(N)C(C)=O,0.00
C#CCN(N)C(C)=O,0.16 ± 0.02
CC1OC=C=CN1N,1.92 ± 0.02
C/C=[N+](/N)C=C=C[O-],2.15 ± 0.02

---

isomer,energy
C=C=CC(=O)C#N,0.00
N#CC(=O)C1C=C1,0.85 ± 0.02
O=C=C=NC1C=C1,2.84 ± 0.02